Computed reactions, easiest found (gas phase, electronic energies; products apart, ions in contact; closed-shell steps only; ±0.6 kcal/mol)

reaction, barrier, reaction energy (kcal/mol)
C[SiH2]COC(=S)Cl >> C[SiH](Cl)COC=S  49.9  -39.0
C[SiH2]COC(=S)Cl >> C[Si@@H]1CO[C@H](Cl)S1  50.9  -28.6
C[SiH2]COC(=S)Cl >> C=[SiH]C.O=C(S)Cl  51.5  22.5
CO/C=C/SC(F)=S >> C#COC.FC(=S)S  70.4  47.8
CO/C=C/SC(F)=S >> CC(C=O)SC(F)=S  72.5  -17.9
C=C(C(N)Br)N(C)CC >> C=C(C=[NH2+])N(C)CC.[Br-]  18.6  10.0
C=C(C(N)Br)N(C)CC >> CCN(CBr)/C(C)=C\N  74.7  -5.1
C=C(C(N)Br)N(C)CC >> C=C.C=C(NC)C(N)Br  80.3  17.4